Isomers, calculated energies in kcal/mol (gas phase, no zero-point energy; best shapes found; machine-learned potential)

| isomer | energy |
|---|---|
| CC[C@H]1C(=O)CCC[C@]1(C)Cl | 0 |
| CCC1=C(O)CCCC1(C)Cl | 8 ± 1 |
| CCCC(C)(Cl)CCC=C=O | 27 ± 1 |

---

| isomer | energy |
|---|---|
| C[C@@]1(F)O[C@@H](N)O[C@H]1N=O | 0 |
| C=C(F)/C(=N\O)OC(N)O | 4 ± 1 |
| C=C(F)[C@H](N=O)O[C@H](N)O | 23 ± 1 |

---

| isomer | energy |
|---|---|
| CCC(NC)/C(O)=N/C | 0 |
| CC/C(NC)=C(/O)NC | 8 ± 1 |
| CC/C(NC)=C(/[O-])[NH2+]C | 31 ± 1 |

---

| isomer | energy |
|---|---|
| N#C/N=C1/C2CN12 | 0 |
| C=CC12N=NC1=N2 | 32 ± 2 |
| C1=NC2=CCN2N=1 | 57 ± 2 |

---

| isomer | energy |
|---|---|
| C=C1SCC(C[SiH3])S1 | 0 |
| C=C1SCCC([SiH3])S1 | 4 ± 1 |
| CC(=S)SC/C=C/[SiH3] | 9 ± 1 |
| C=CC([SiH3])SC(C)=S | 11 ± 1 |
| CC(=S)S[C@H]1C[C@@H]1[SiH3] | 15 ± 1 |

---

| isomer | energy |
|---|---|
| OCC(Br)c1ccco1 | 0 |
| C=C=CC(=O)C(Br)CO | 27 ± 1 |
| O[C@H]1[C@H](Br)[C@@]12C=CCO2 | 34 ± 1 |
| Br[C@H]1CO[C@@H]2CC=C1O2 | 38 ± 1 |

---

| isomer | energy |
|---|---|
| CCCC(C)(C=O)CN | 0 |
| C[C@H](CN)C[C@H](C)C=O | 2 ± 1 |
| C[C@H]1C[C@](C)(CN)[C@H]1O | 12 ± 1 |

---

| isomer | energy |
|---|---|
| C=N[C@@]1([C@@H](C)N)C[C@@]1(C)N | 0 |
| C[C@H]1N(CN)[C@]12C[C@@]2(C)N | 14 ± 1 |
| C[C@@H](NCN)C1=C[C@@]1(C)N | 24 ± 1 |
| C/C=[N+](/CN)[C-]1CC1(C)N | 40 ± 1 |
| CC(=N)C[C-]1C(C)[NH+]1CN | 41 ± 1 |

---

| isomer | energy |
|---|---|
| CC1OP(C)CO/C1=N\O | 0 |
| C=C/C(=N/O)OCP(C)O | 8 ± 1 |
| CC1=C(NO)OCP(C)O1 | 10 ± 1 |
| C[C@H]1N(O)[C@@]12OCP(C)O2 | 21 ± 1 |
| C=PCO/C(=N\O)C(C)O | 33 ± 1 |

---

| isomer | energy |
|---|---|
| N/C([O-])=C/c1ccc(Cl)cc1 | 0 |
| N=C([O-])Cc1ccc(Cl)cc1 | 2 ± 1 |
| N/C([O-])=C\c1ccc(Cl)cc1 | 3 ± 1 |
| NC(=O)Cc1[c-]cc(Cl)cc1 | 23 ± 1 |
| O=C1CC2=C[CH-]C(Cl)=CC2N1 | 27 ± 1 |
| NC(=O)Cc1c[c-]c(Cl)cc1 | 28 ± 1 |
| O=C1C[C-]2C=CC(Cl)(C=C2)N1 | 63 ± 1 |
| O=C1CC2=CC(N1)C(Cl)=C[CH-]2 | 65 ± 1 |